Calculated reactions, lowest barriers found (gas phase, no zero-point energy; products apart; closed-shell steps only; from a machine-learned potential)

# CCC(C)C(C)(C)OCN

| product | barrier (kcal/mol) | reaction energy (kcal/mol) | kind |
|---|---|---|---|
| C=N.CCC(C)C(C)(C)O | 56.9 ± 0.7 | 16.8 ± 0.7 |  |
| CCC(OCN)C(C)(C)C | 98.9 ± 0.7 | -0.7 ± 0.7 |  |

# C#CP1CCC1

| product | barrier (kcal/mol) | reaction energy (kcal/mol) | kind |
|---|---|---|---|
| C=C=PCC=C | 65.0 ± 0.5 | 3.4 ± 0.4 |  |
| C#CP=C.C=C | 67.3 ± 2.0 | 31.2 ± 0.4 | retro-[2+2] cycloaddition |
| C#CP(C)C=C | 82.0 ± 2.0 | 1.4 ± 0.4 |  |